Calculated reaction energies (gas phase, electronic energies; relative to separate molecules; ±0.8 kcal/mol)

BrC[C:1]1=[CH:2]SC1.C=C(O)[CH2:4]N=[CH2:3]>>C=C(O)/[CH:4]=N/[CH2:3][C:1]1(CBr)CS[CH2:2]1
broken C4–H5; formed C1–C3, C2–H5
ΔE = -35.5 kcal/mol

BrC[C:1]1=[CH:2]SC1.C=NCC(=[CH2:3])[OH:4]>>C=NCC([CH2:3][C@H:2]1SC[C@@H:1]1CBr)=[O:4]
broken O4–H5; formed C1–H5, C2–C3
ΔE = -34.6 kcal/mol

Br[CH2:1]C1=[CH:2]SC1.C=NC[C:3](O)=[CH2:4]>>C=NC[C@:3](O)([C@H:2]1SC/C1=[CH:1]/Br)[CH3:4]
broken C1–H5; formed C2–C3, H5–C4
ΔE = -24.2 kcal/mol

BrC[C:1]1=[CH:2]SC1.C=NCC(=C)[OH:3]>>C=NCC(=C)[O:3][C@H:2]1SC[C@@H:1]1CBr
broken O3–H4; formed C1–H4, C2–O3
ΔE = -17.8 kcal/mol